Isomers by computed energy, kcal/mol (electronic energies, gas phase; best shapes found; ±0.7 kcal/mol)

F[C@]1(S)C[C@H]2CN[C@@H]1O2  0.0
O[C@@H]1CN=C[C@@](F)(S)C1  1.0
O[C@@H]1CN[C@H]2S[C@@]2(F)C1  3.0
C=NCC(F)(S)CC=O  12.9
CC(O)C/N=C\C(F)=S  14.8

---

C=C([O-])/C(C#CBr)=[NH+]/C  0.0
C=C([O-])/C(C#CBr)=[NH+]\C  10.5
CNC1(C#CBr)CC1=O  12.5

---

CCC(F)C/C(C)=N/C  0.0
CCC(F)/C=C(\C)NC  2.3
[CH2-]/C(=C\C(F)CC)[NH2+]C  58.6
CCC(F)/[C-]=C(\C)[NH2+]C  67.7

---

N#CC(=O)CCC(=O)S  0.0
N#CC(=O)CCC(O)=S  1.9
N#C/C(O)=C\CC(=O)S  7.7
N#CC1=CCC(O)(S)O1  11.8

---

O=CCCC(=O)c1ccc(F)cc1  0.0
O=CC/C=C(\O)c1ccc(F)cc1  11.5
O=C1CC/C(=C2\C=CC(F)=CC2)O1  11.9
O=C1CCC(=O)C2C=C1CC=C2F  46.6
FC1=C[C@@H]2O[C@@H]3CCC(=C2C=C1)O3  54.9
O=C1CC[C@@H]2O[C@H]3C=C(F)[C@@H]2C=C13  59.5

---

O=C(CCl)CCC(=O)C(F)F  0.0
OC1(C(F)F)CC/C(=C\Cl)O1  3.1
OC1(C(F)F)CC=C(CCl)O1  3.4
OC1(CCl)CC=C(C(F)F)O1  4.9
O=C(C/C=C(\O)CCl)C(F)F  9.9
OC1(CCl)CCC(=C(F)F)O1  11.3
O=C(CCl)C/C=C(/O)C(F)F  11.4